Computed reactions, easiest found (electronic energies, gas phase; products apart; ±0.5 kcal/mol)

N[C@]1(F)[C@@H]2C[C@@H]21

| product | reaction energy (kcal/mol) | barrier (kcal/mol) | kind |
|---|---|---|---|
| F.N=C1[C@H]2C[C@@H]12 | +20 | 42 | loss of hydrogen fluoride |
| C=C/C=C(\N)F | -25 | 47 |  |
| N=C(F)C1CC1 | -27 | 57 |  |